Isomers by computed energy, kcal/mol (gas phase, no zero-point energy; best shapes found; machine-learned potential)

isomer,energy
C[C@@H](/C(N)=P\C(=O)F)[C@H](C)P,0.0
C=C(/C(N)=P/OCF)C(C)P,11.4 ± 0.8
C/C(=C(/N)P1O[C@H]1F)[C@H](C)P,19.5 ± 0.8

---

isomer,energy
C=C/C(CON)=N\O,0.0
CC1ON=C1CON,7.8 ± 0.6
C/C=C(/CON)N=O,10.7 ± 0.6

---

isomer,energy
C=C1C(=O)NCC1C,0.0
CC(=O)C1=CCNC1,19.0 ± 0.6
CC1CNCC1=C=O,28.1 ± 0.6
O=C[C@]12CNC[C@H]1C2,29.0 ± 0.6
C=NCC(=C=O)CC,40.9 ± 0.6
C=CCNCC#CO,76.4 ± 0.6
CC1=C([C-]=O)C[NH2+]C1,94.7 ± 0.6

---

isomer,energy
C=C(O)C(=C)Cl,0.0
C=C1CC1(O)Cl,25.1 ± 0.4
O[C@@]12C[C@]1(Cl)C2,38.2 ± 0.4

---

isomer,energy
C=NC(=O)N=C=S,0.0
C=C(N=O)N=C=S,49.0 ± 0.5
S=C=NC12CN1O2,79.0 ± 0.5

---

isomer,energy
C/C(CO)=C(\C)C(=O)O,0.0
CC1=C(C)C(O)(O)OC1,3.0 ± 0.4
C[C@]1(O)[C@@]2(C)CO[C@@]12O,48.9 ± 0.4
CC1=C(C)C(O)(O)[OH+][CH-]1,75.9 ± 0.4